Lowest calculated barriers found (gas phase, no zero-point energy; products apart; closed-shell steps only; from a machine-learned potential, ±3 kJ/mol)

CCCC1=C(N)C1=S
* CCCC1=C(S)C1=N, barrier 149 kJ/mol, ΔE 66 kJ/mol
* CC/C=C1C(N)=C/1S, barrier 251 kJ/mol, ΔE 105 kJ/mol
* C=C.C=C1C(=S)C1N, barrier 321 kJ/mol, ΔE 216 kJ/mol
* NC12CCCC1=C2S, barrier 367 kJ/mol, ΔE 94 kJ/mol

CCC1(C)OCC(O)=C1Br
* C=C(CC)/C(Br)=C(/O)CO, barrier 274 kJ/mol, ΔE 52 kJ/mol
* C/C=C(C)/C(Br)=C(/O)CO, barrier 277 kJ/mol, ΔE 40 kJ/mol
* C=C.CC1=C(Br)C(O)CO1, barrier 279 kJ/mol, ΔE 122 kJ/mol
* CC/C(C)=C(/Br)C(O)C=O, barrier 281 kJ/mol, ΔE 27 kJ/mol
* C.CCc1occ(O)c1Br, barrier 307 kJ/mol, ΔE 40 kJ/mol
* CC.Cc1occ(O)c1Br, barrier 308 kJ/mol, ΔE 51 kJ/mol
* CCC(C)(OC)C(Br)=C=O, barrier 383 kJ/mol, ΔE 88 kJ/mol